Calculated reactions, lowest barriers found (gas phase, no zero-point energy; reactants and products apart; closed-shell steps only)

CC#CC(=O)C#N
  C=C=C=C=O.[C-]#[NH+]   barrier 249 ± 2 kJ/mol; ΔE = 183 ± 2 kJ/mol
  C=C=C=C(O)C#N   barrier 268 ± 2 kJ/mol; ΔE = 61 ± 2 kJ/mol
  CC1=C(C#N)C1=O   barrier 277 ± 2 kJ/mol; ΔE = 16 ± 2 kJ/mol
  [C-]#[N+]C(C)=C=C=O   barrier 283 ± 3 kJ/mol; ΔE = 67 ± 2 kJ/mol
  C#N.C=C=C=C=O   barrier 290 ± 2 kJ/mol; ΔE = 119 ± 2 kJ/mol

C/N=C(\O)ON.NCC1=COO1
  C=N[C@](O)(ON)[C@]1(CN)COO1   barrier 167 ± 4 kJ/mol; ΔE = -80 ± 4 kJ/mol

C/C=C(\O)N=C=CN=S
  C/C=C(O)/N=C1/C=NS1   barrier 6 ± 3 kJ/mol; ΔE = -89 ± 3 kJ/mol
  CC1SNC=C=NC1=O   barrier 138 ± 3 kJ/mol; ΔE = -79 ± 3 kJ/mol
  CC=C=O.N#CCN=S   barrier 169 ± 9 kJ/mol; ΔE = 17 ± 9 kJ/mol

FC(F)(F)OC1=CCC1.[CH2-][S+](C)C
  [CH2-][S+](C)CC1CCC1OC(F)(F)F   barrier 120 ± 4 kJ/mol; ΔE = -119 ± 4 kJ/mol
  CSC.FC(F)(F)O[C@]12CC[C@H]1C2   barrier 120 ± 4 kJ/mol; ΔE = -196 ± 4 kJ/mol

[SiH3]CC#C/N=C\C1=CCO1
  [SiH3]CC1=C=NC=C2OCC12   barrier 147 ± 3 kJ/mol; ΔE = 42 ± 3 kJ/mol

NOCN=C=C=CO
  NOCN=C=CC=O   barrier 151 ± 3 kJ/mol; ΔE = -97 ± 2 kJ/mol
  NO/C=N\[C]/C=C/O   barrier 229 ± 2 kJ/mol; ΔE = 40 ± 2 kJ/mol
  C=O.N#C/C(N)=C/O   barrier 257 ± 9 kJ/mol; ΔE = -250 ± 2 kJ/mol

C#CC(=C)CS.NC/N=C(\S)Cl
  C=C(/C=C/N(CN)C(=S)Cl)CS   barrier 136 ± 4 kJ/mol; ΔE = -187 ± 4 kJ/mol
  C=C=C(CS)CS/C(Cl)=N\CN   barrier 153 ± 4 kJ/mol; ΔE = -99 ± 4 kJ/mol
  C#C[C@](C)(CS)[C@](S)(Cl)/N=C/N   barrier 155 ± 4 kJ/mol; ΔE = -127 ± 4 kJ/mol
  CC(=C=CS/C(Cl)=N\CN)CS   barrier 167 ± 4 kJ/mol; ΔE = -87 ± 4 kJ/mol

C/C(=C\O)C(N)(Cl)CN
  C/C(=C\O)C(=N)CN.Cl   barrier 74 ± 3 kJ/mol; ΔE = 59 ± 3 kJ/mol
  C/C(CO)=C(/N)Cl.C=N   barrier 275 ± 3 kJ/mol; ΔE = 122 ± 3 kJ/mol
  C[C@]1(CO)N[C@@]1(Cl)CN   barrier 364 ± 3 kJ/mol; ΔE = 57 ± 3 kJ/mol